[R]C1C=CC=CC1=O ([1,5] hydrogen shift): calculated barriers for 24 substituents R (electronic energies, gas phase; lowest routes found; machine-learned potential)

R = difluoromethyl: O=C1C=CC=CC1C(F)F → O=C1CC=CC=C1C(F)F

barrier, reaction energy (kJ/mol)
- amino  144 ± 2  -39 ± 2
- hydroxy  146 ± 2  -38 ± 1
- dimethylamino  152 ± 3  -28 ± 3
- methoxy  153 ± 2  -26 ± 2
- 2-furyl  155 ± 2  -32 ± 2
- propynyl  161 ± 2  -27 ± 2
- ethynyl  164 ± 2  -25 ± 2
- mercapto  165 ± 3  -21 ± 2
- fluoro  169 ± 3  -17 ± 2
- cyano  171 ± 3  -21 ± 3
- methyl  173 ± 2  -13 ± 1
- tert-butyl  173 ± 2  -6 ± 2
- ethyl  173 ± 2  -10 ± 2
- isopropyl  173 ± 2  -9 ± 2
- formyl  174 ± 2  -14 ± 2
- trifluoromethoxy  174 ± 4  -11 ± 4
- methylthio  175 ± 3  -5 ± 3
- aminomethyl  176 ± 3  -8 ± 3
- methoxymethyl  177 ± 2  -9 ± 2
- fluoromethyl  179 ± 3  -9 ± 3
- vinyl  181 ± 2  -21 ± 2
- 2-hydroxyethyl  183 ± 2  -4 ± 2
- difluoromethyl  188 ± 3  0 ± 3
- dimethylphosphino  193 ± 3  6 ± 3